Computed reactions, easiest found (electronic energies, gas phase; reactants and products apart; closed-shell steps only)

Start: C=C=N/C(BC)=C(\C)O
- C=C1N=C(BC)C1(C)O: Ea = 39.3 ± 0.7 kcal/mol   ΔE +10.5 ± 0.6 kcal/mol
- C=C/N=C(/BC)C(=C)O: Ea = 41.4 ± 0.7 kcal/mol   ΔE +7.4 ± 0.6 kcal/mol
- C=[BH-]/C([N+]#CC)=C(/C)O: Ea = 46.8 ± 0.6 kcal/mol   ΔE +30.5 ± 0.6 kcal/mol
- C#C/N=C1\[BH-](C)[OH+]C1C: Ea = 93.2 ± 0.7 kcal/mol   ΔE +24.1 ± 0.6 kcal/mol

* * *

Start: CC(Br)C1=NC1.COC1C2=CNN21
- CO[C@H]1N2N=C[C@@]12[C@@]1([C@H](C)Br)CN1: Ea = 20.3 ± 1.0 kcal/mol   ΔE -67.4 ± 0.9 kcal/mol

* * *

Start: CNC(=S)C=O.O=C(O)CCO
- CNC(=S)C(O)OC(=O)CCO: Ea = 12.4 ± 0.8 kcal/mol   ΔE -8.9 ± 0.8 kcal/mol
- CNC(S)(C=O)O/C(O)=C/CO: Ea = 49.3 ± 0.9 kcal/mol   ΔE +36.1 ± 0.8 kcal/mol

* * *

Start: CB1CCCC1.CP1C=C(Br)C1
- CB1CCC[C@H]1[C@@H]1[C@@H](Br)CP1C: Ea = 91.0 ± 0.9 kcal/mol   ΔE -25.1 ± 0.8 kcal/mol

* * *

Start: C/C=C1/C(=O)CCC1N
- C=CC1=C([O-])CCC1[NH3+]: Ea = 41.1 ± 0.6 kcal/mol   ΔE +34.5 ± 0.6 kcal/mol
- CC=C=C(O)CCC=N: Ea = 66.5 ± 0.6 kcal/mol   ΔE +36.9 ± 0.6 kcal/mol
- C=CC1=C(O)CCC1N: Ea = 67.6 ± 0.6 kcal/mol   ΔE +9.6 ± 0.6 kcal/mol
- CC[C@]12N[C@H]1CCC2=O: Ea = 78.4 ± 0.7 kcal/mol   ΔE +8.9 ± 0.6 kcal/mol
- C/C=C(\C=N)C(=O)CC: Ea = 99.4 ± 0.6 kcal/mol   ΔE +12.4 ± 0.6 kcal/mol
- C/C=C/C(=O)CCC=N: Ea = 100.5 ± 0.6 kcal/mol   ΔE +11.6 ± 0.6 kcal/mol

* * *

Start: C/C(=C\O)NO.O=C1CC=C1Cl
- C[C@](C=O)(NO)[C@@]1(Cl)CCC1=O: Ea = 23.7 ± 0.9 kcal/mol   ΔE -34.0 ± 0.8 kcal/mol

* * *

Start: C=CS/C(O)=C/C(C)O
- C=CSC(=O)/C=C/C.O: Ea = 23.8 ± 0.6 kcal/mol   ΔE -6.0 ± 0.6 kcal/mol
- C/C=[S+]\C([O-])=C\C(C)O: Ea = 33.4 ± 0.6 kcal/mol   ΔE +17.3 ± 0.7 kcal/mol
- CC(O)C=C=O.CC=S: Ea = 35.1 ± 0.6 kcal/mol   ΔE +14.6 ± 0.6 kcal/mol
- C.C=CSC(=O)/C=C\O: Ea = 61.1 ± 0.6 kcal/mol   ΔE -7.8 ± 0.6 kcal/mol

* * *

Start: CC[C@]1(N)CCCO[C@@H]1C
- C=CC(N)(CC)CCCO: Ea = 74.5 ± 0.7 kcal/mol   ΔE +18.1 ± 0.7 kcal/mol
- CCC1=CCCOC1C.N: Ea = 77.5 ± 0.7 kcal/mol   ΔE +15.4 ± 0.7 kcal/mol
- C=CC[C@@](N)(CC)[C@@H](C)O: Ea = 86.1 ± 0.7 kcal/mol   ΔE +14.1 ± 0.7 kcal/mol
- CCC(N)(CC)CCC=O: Ea = 99.6 ± 2.1 kcal/mol   ΔE +3.5 ± 0.7 kcal/mol
- CCOCCCC(=N)CC: Ea = 99.9 ± 0.7 kcal/mol   ΔE +15.5 ± 0.7 kcal/mol
- CC.CC1OCCCC1=N: Ea = 104.4 ± 0.7 kcal/mol   ΔE +17.5 ± 0.7 kcal/mol
- CCCOC(C)C(=N)CC: Ea = 106.9 ± 0.7 kcal/mol   ΔE +12.6 ± 0.7 kcal/mol

* * *

Start: C=C(S)C(=C)[C@H]1C=C(Br)[C@H]1C
- C=C(S)C(=C)/C=C/C(Br)=C\C: Ea = 33.1 ± 0.8 kcal/mol   ΔE -10.5 ± 0.8 kcal/mol
- C=C1C(=S)C[C@]2(Br)C[C@H]1[C@@H]2C: Ea = 43.3 ± 0.8 kcal/mol   ΔE -28.7 ± 0.8 kcal/mol

* * *

Start: CC1OC=N/C1=C\Cl
- C[C@H]1/C(=N\C=O)[C@H]1Cl: Ea = 48.4 ± 0.7 kcal/mol   ΔE +30.4 ± 0.6 kcal/mol
- [C-]#[N+]/C(=C\Cl)C(C)O: Ea = 75.9 ± 0.6 kcal/mol   ΔE +23.4 ± 0.6 kcal/mol
- Cc1ocnc1CCl: Ea = 78.5 ± 0.6 kcal/mol   ΔE -14.4 ± 0.6 kcal/mol

* * *

Start: COC#CON1CB1C
- CB=NCC(=C=O)OC: Ea = 2.6 ± 0.6 kcal/mol   ΔE -101.8 ± 0.6 kcal/mol

* * *

Start: C=NC(C)(O)N1OO1
- C=NC(C)(O)[N+](=O)[O-]: Ea = 21.9 ± 2.4 kcal/mol   ΔE -77.3 ± 0.6 kcal/mol
- C=N/C(O)=[N+](/C)O[O-]: Ea = 57.0 ± 0.6 kcal/mol   ΔE +1.6 ± 0.6 kcal/mol